Calculated reactions, lowest barriers found (gas phase, electronic energies; reactants and products apart)

Start: CCC(C)/N=C(/C)F

| product | barrier (kcal/mol) | reaction energy (kcal/mol) | kind |
|---|---|---|---|
| C=C=NC(C)CC.F | 50.7 ± 0.6 | +30.5 ± 0.6 | loss of hydrogen fluoride |
| C/C=N\C(C)F.C=C | 67.0 ± 0.6 | +36.9 ± 0.6 | loss of ethylene |

* * *

Start: COC1(C=O)CC1=O

| product | barrier (kcal/mol) | reaction energy (kcal/mol) | kind |
|---|---|---|---|
| CO/C(C=C=O)=C/O | 23.9 ± 0.4 | -15.4 ± 0.3 |  |
| C=C(O)C(=C=O)OC | 36.9 ± 2.0 | -8.3 ± 0.3 |  |
| C=C(OC)C(=O)C=O | 43.1 ± 0.4 | -23.4 ± 0.3 |  |
| CO/C(C=O)=C/C=O | 61.8 ± 0.3 | -27.2 ± 0.3 |  |

* * *

Start: FCC1=NC1Br.N=C(N)C=O

| product | barrier (kcal/mol) | reaction energy (kcal/mol) | kind |
|---|---|---|---|
| N=C(C=O)N[C@@]1(CF)N[C@@H]1Br | 20.7 ± 0.8 | -27.9 ± 0.8 | addition |
| N=C(N)[C@@H](O)N1/C(=C/F)[C@@H]1Br | 31.0 ± 0.8 | -4.7 ± 0.8 | addition |
| N=C(N)C(O)N1C(Br)=C1CF | 40.4 ± 0.8 | +21.0 ± 0.8 | addition |

* * *

Start: CSN1OO1.ON1C=COC1

| product | barrier (kcal/mol) | reaction energy (kcal/mol) | kind |
|---|---|---|---|
| CSN=O.[O-][N+]1(O)C=COC1 | 8.5 ± 0.9 | -52.2 ± 0.8 |  |